Loss of hydrogen bromide: 10 computed examples (gas phase, no zero-point energy; products apart; closed-shell steps only; ±0.7 kcal/mol)

barrier, reaction energy in kcal/mol
NCC(O)(Br)C/C=C\F | Br.NCC(=O)C/C=C\F | 34.5 | 14.5
C/N=C(/NC(C)C)C(=O)Br | Br.C=NC(=C=O)NC(C)C | 60.4 | 40.8
FC(Br)=C=C1CCSCC1 | Br.FC#CC1=CCSCC1 | 54.3 | 29.9
N=C[C@](O)(NS)[C@@](O)(Br)CN | Br.N=CC(O)(NS)C(=O)CN | 33.4 | 12.2
CO[C@](C)(OCN)[C@@H](S)Br | Br.COC(C)(C=S)OCN | 41.3 | 22.3
C/C(=C(\Br)C#CNBr)P(C)C | Br.CC1=C(Br)C(=C=N)CP1C | 44.3 | -39.8
CS[C@H](C)[C@@H](C)Br | Br.C/C=C(\C)SC | 52.4 | 21.1
CSC(S)(Br)C(C)(C)O | Br.CSC(=S)C(C)(C)O | 24.2 | 3.7
C=C(C)C/C=C(/C)Br | Br.C=C=CCC(=C)C | 63.1 | 34.5
CCC(C)C(=S)C(C)(C)Br | Br.C=C(C)C(=S)C(C)CC | 46.0 | 19.4